Computed reactions, easiest found (gas phase, no zero-point energy; relative to separate molecules; machine-learned potential)

**C/C=C/C(F)=S.N#CN1CO1**
1. C[C@@H]1OCN=C=N[C@H]1C(F)=S; barrier 26.2 ± 2.1 kcal/mol, energy change -50.1 ± 0.8 kcal/mol